Computed reactant, transition state and product (electronic energies, gas phase; ±3 kJ/mol)

CCC1=NBC(C)OC1=S → CCB1N=C(CC)C(=S)O1

Start (Å)
C 0.7 1.6 -1.8
C -0.6 0.8 -1.9
C -0.8 -0.1 -0.8
N -1.6 0.1 0.2
B -1.5 -0.6 1.4
C -0.1 -1.1 1.7
C 1.0 -0.1 2.1
O 0.4 -1.8 0.5
C 0.1 -1.4 -0.7
S 0.5 -2.1 -2.0
H 1.5 0.9 -1.8
H 0.8 2.3 -2.6
H 0.7 2.2 -0.9
H -1.5 1.5 -1.9
H -0.7 0.3 -2.9
H -2.5 -0.8 2.1
H -0.0 -1.9 2.5
H 1.0 0.8 1.4
H 2.0 -0.5 2.1
H 0.8 0.4 3.1

Saddle point (Å), 92 kJ/mol above the start
C 0.7 1.4 -2.2
C -0.6 0.7 -2.1
C -0.7 -0.1 -0.9
N -1.2 0.2 0.3
B -1.0 -1.0 1.2
C 0.2 -0.8 2.2
C 0.9 0.4 2.5
O -0.4 -2.1 0.3
C -0.2 -1.6 -0.9
S 0.4 -2.4 -2.1
H 1.5 0.6 -2.2
H 0.8 2.0 -3.0
H 0.9 2.0 -1.3
H -1.4 1.5 -2.0
H -0.8 0.1 -3.0
H -2.0 -1.3 1.8
H 0.5 -1.7 2.7
H 0.7 1.2 1.8
H 1.9 0.3 2.9
H 0.3 0.7 3.4

Product (Å), -200 kJ/mol from the start
C 1.1 1.3 -2.7
C -0.3 0.7 -2.3
C -0.3 -0.1 -1.1
N -0.6 0.4 0.1
B -0.3 -0.8 1.0
C -0.5 -0.9 2.5
C -0.1 0.4 3.2
O 0.0 -1.9 0.2
C 0.1 -1.5 -1.1
S 0.4 -2.5 -2.3
H 1.8 0.4 -2.8
H 1.0 1.9 -3.6
H 1.4 1.9 -1.8
H -1.0 1.6 -2.2
H -0.7 0.1 -3.2
H -1.6 -1.1 2.7
H 0.0 -1.7 2.9
H -0.7 1.3 2.8
H 0.9 0.6 3.1
H -0.3 0.3 4.3

Bond lengths, start to saddle to product (Å; atoms in order): B5-H16 1.19, 1.21, 2.13; C6-O8 1.49, 2.33, 2.59; B5-O8 2.44, 1.53, 1.40; C6-H16 2.46, 2.30, 1.10